Easiest reactions found, calculated (gas phase, electronic energies; relative to separate molecules; machine-learned potential, ±0.7 kcal/mol)

**OB(O)c1ccccn1.[SiH4]**

| product | barrier (kcal/mol) | reaction energy (kcal/mol) | kind |
|---|---|---|---|
| OB(O)C1=NCC=CC1[SiH3] | 42.4 | 2.6 | addition |
| OB(O)[C@H]1C=C[C@H]([SiH3])C=N1 | 43.8 | 5.4 | addition |
| OB(O)C1=NC([SiH3])C=CC1 | 43.9 | 3.8 | addition |
| OB(O)C1([SiH3])C=CCC=N1 | 44.6 | 3.6 | addition |
| OB(O)C1=CCC=CN1[SiH3] | 51.6 | -7.1 | addition |
| OB(O)C1=CC([SiH3])C=CN1 | 58.9 | 2.0 | addition |
| OB(O)[C@H]1N=CC=C[C@@H]1[SiH3] | 72.7 | 7.5 | addition |